Lowest calculated barriers found (electronic energies, gas phase; products apart; machine-learned potential)

Reactant: N#CSC[C@H]1C[C@@H](Br)O[C@H]1S
Product: Br.N#CSC[C@H]1C=CO[C@H]1S
Barrier: 36.0 ± 0.8 kcal/mol
Reaction energy: 19.9 ± 0.8 kcal/mol

Reactant: N#CSC[C@H]1C[C@@H](Br)O[C@H]1S
Product: N#CSC[C@H](C=S)C[C@H](O)Br
Barrier: 42.6 ± 0.8 kcal/mol
Reaction energy: 8.0 ± 0.8 kcal/mol

Reactant: N#CSC[C@H]1C[C@@H](Br)O[C@H]1S
Product: C=C1C[C@@H](Br)O[C@H]1S.N=C=S
Barrier: 46.2 ± 0.8 kcal/mol
Reaction energy: 14.2 ± 0.8 kcal/mol

Reactant: N#CSC[C@H]1C[C@@H](Br)O[C@H]1S
Product: S=C=NC[C@H]1C[C@@H](Br)O[C@H]1S
Barrier: 68.9 ± 0.8 kcal/mol
Reaction energy: -3.4 ± 0.8 kcal/mol

Reactant: N#CSC[C@H]1C[C@@H](Br)O[C@H]1S
Product: N#CSCCCC(Br)OC=S
Barrier: 84.5 ± 0.9 kcal/mol
Reaction energy: 6.6 ± 0.8 kcal/mol

---

Reactant: C=CC1(C=C)CCCN1S
Product: C=C/C(=C/C)CCCN=S
Barrier: 40.8 ± 0.7 kcal/mol
Reaction energy: 16.7 ± 2.1 kcal/mol

Reactant: C=CC1(C=C)CCCN1S
Product: C=C/C(=C/C)CC/C=N/S
Barrier: 46.4 ± 0.7 kcal/mol
Reaction energy: -0.8 ± 0.7 kcal/mol

Reactant: C=CC1(C=C)CCCN1S
Product: C=CC12CCCN1SCC2
Barrier: 52.4 ± 2.1 kcal/mol
Reaction energy: -19.2 ± 0.7 kcal/mol

Reactant: C=CC1(C=C)CCCN1S
Product: C=C/C(=C/C)CC/C=N\S
Barrier: 59.6 ± 2.1 kcal/mol
Reaction energy: -1.3 ± 0.7 kcal/mol

Reactant: C=CC1(C=C)CCCN1S
Product: C=CCN(S)/C(C=C)=C/C
Barrier: 90.8 ± 0.7 kcal/mol
Reaction energy: 15.9 ± 0.7 kcal/mol

Reactant: C=CC1(C=C)CCCN1S
Product: SN1CCCC12C=CCC2
Barrier: 105.5 ± 0.7 kcal/mol
Reaction energy: -20.2 ± 0.7 kcal/mol

---

Reactant: CC(C)C(=O)C(N)C=O
Product: CC(C)/C(O)=C(\N)C=O
Barrier: 53.5 ± 0.7 kcal/mol
Reaction energy: 2.4 ± 0.6 kcal/mol

Reactant: CC(C)C(=O)C(N)C=O
Product: CC(C)=C1O[C@H](O)[C@H]1N
Barrier: 61.4 ± 0.6 kcal/mol
Reaction energy: 19.6 ± 0.6 kcal/mol

Reactant: CC(C)C(=O)C(N)C=O
Product: CC(C)[C@]1(O)N[C@H]1C=O
Barrier: 65.2 ± 0.6 kcal/mol
Reaction energy: 16.1 ± 0.6 kcal/mol

Reactant: CC(C)C(=O)C(N)C=O
Product: CC(C)C(=O)C=N.[C-]#[O+].[H][H]
Barrier: 70.2 ± 0.6 kcal/mol
Reaction energy: 32.6 ± 0.6 kcal/mol

---

Reactant: C=N/C(C#CCl)=C\C
Product: CC1CN=C1C#CCl
Barrier: 45.3 ± 0.6 kcal/mol
Reaction energy: 5.1 ± 0.6 kcal/mol

---

Reactant: CC(C)(O)C(=O)C=S
Product: CC1(C)OC(S)C1=O
Barrier: 40.0 ± 0.6 kcal/mol
Reaction energy: 4.5 ± 0.6 kcal/mol

Reactant: CC(C)(O)C(=O)C=S
Product: C=C(C)O.O=C=CS
Barrier: 43.1 ± 0.6 kcal/mol
Reaction energy: 23.5 ± 0.6 kcal/mol

Reactant: CC(C)(O)C(=O)C=S
Product: CC1(C)OC1(O)C=S
Barrier: 54.1 ± 0.6 kcal/mol
Reaction energy: 12.2 ± 0.6 kcal/mol

Reactant: CC(C)(O)C(=O)C=S
Product: C=C(C)C(=O)C=S.O
Barrier: 71.3 ± 0.6 kcal/mol
Reaction energy: 14.5 ± 0.6 kcal/mol

---

Reactant: C=NC(C)/C(S)=C/C
Product: C/C=C1\SCNC1C
Barrier: 30.6 ± 0.6 kcal/mol
Reaction energy: -16.4 ± 0.6 kcal/mol

Reactant: C=NC(C)/C(S)=C/C
Product: C#N.C/C=C(/S)CC
Barrier: 47.5 ± 0.6 kcal/mol
Reaction energy: 4.7 ± 0.6 kcal/mol

Reactant: C=NC(C)/C(S)=C/C
Product: C/C=N/C.CC=C=S
Barrier: 48.4 ± 0.6 kcal/mol
Reaction energy: 24.1 ± 0.6 kcal/mol

Reactant: C=NC(C)/C(S)=C/C
Product: C=NC(C)C(=S)CC
Barrier: 53.0 ± 0.6 kcal/mol
Reaction energy: -0.6 ± 0.6 kcal/mol

---

Reactant: C=CCC([SiH3])C=C
Product: C=CCC/C=C/[SiH3]
Barrier: 33.6 ± 0.5 kcal/mol
Reaction energy: -2.6 ± 0.5 kcal/mol

Reactant: C=CCC([SiH3])C=C
Product: C=C=C[SiH3].C=CC
Barrier: 64.5 ± 0.5 kcal/mol
Reaction energy: 28.7 ± 0.5 kcal/mol

Reactant: C=CCC([SiH3])C=C
Product: CC1CC=C([SiH3])C1
Barrier: 66.4 ± 0.6 kcal/mol
Reaction energy: -23.0 ± 0.5 kcal/mol

Reactant: C=CCC([SiH3])C=C
Product: C1CC[C@@H]2[SiH2][C@@H]2C1
Barrier: 77.1 ± 0.5 kcal/mol
Reaction energy: -8.5 ± 0.5 kcal/mol

---

Reactant: C[C@]1(Cl)SC[C@@H]2C[C@@H]21
Product: C[C-]1C2CC2C[S+]1Cl
Barrier: 34.0 ± 0.6 kcal/mol
Reaction energy: 27.9 ± 0.6 kcal/mol

Reactant: C[C@]1(Cl)SC[C@@H]2C[C@@H]21
Product: C=C1SC[C@@H]2C[C@H]12.Cl
Barrier: 34.9 ± 0.6 kcal/mol
Reaction energy: 18.0 ± 0.6 kcal/mol

Reactant: C[C@]1(Cl)SC[C@@H]2C[C@@H]21
Product: C=C(Cl)[C@H]1C[C@H]1CS
Barrier: 74.4 ± 2.1 kcal/mol
Reaction energy: 21.7 ± 0.6 kcal/mol

Reactant: C[C@]1(Cl)SC[C@@H]2C[C@@H]21
Product: C[C@H]1C=CS[C@]1(C)Cl
Barrier: 80.9 ± 0.6 kcal/mol
Reaction energy: -5.6 ± 0.6 kcal/mol

---

Reactant: CC(CN)ONS
Product: CC(O)CN.N=S
Barrier: 38.9 ± 0.5 kcal/mol
Reaction energy: -4.3 ± 2.1 kcal/mol

Reactant: CC(CN)ONS
Product: C/C=C/N.ONS
Barrier: 70.4 ± 0.5 kcal/mol
Reaction energy: 15.5 ± 0.5 kcal/mol

---

Reactant: F[C@]1(Cl)CC[C@H]2C[C@H]21
Product: Cl.FC1=CC[C@H]2C[C@@H]12
Barrier: 50.2 ± 0.6 kcal/mol
Reaction energy: 23.1 ± 0.6 kcal/mol

Reactant: F[C@]1(Cl)CC[C@H]2C[C@H]21
Product: ClC1=CC[C@H]2C[C@@H]12.F
Barrier: 63.0 ± 0.6 kcal/mol
Reaction energy: 17.1 ± 0.6 kcal/mol

Reactant: F[C@]1(Cl)CC[C@H]2C[C@H]21
Product: CC1=CCCC1(F)Cl
Barrier: 70.5 ± 2.1 kcal/mol
Reaction energy: -9.2 ± 0.6 kcal/mol

Reactant: F[C@]1(Cl)CC[C@H]2C[C@H]21
Product: C=C1CCCC1(F)Cl
Barrier: 71.7 ± 2.1 kcal/mol
Reaction energy: -3.0 ± 0.6 kcal/mol

Reactant: F[C@]1(Cl)CC[C@H]2C[C@H]21
Product: FC1CC=C(Cl)CC1
Barrier: 76.9 ± 0.6 kcal/mol
Reaction energy: -9.1 ± 0.6 kcal/mol

Reactant: F[C@]1(Cl)CC[C@H]2C[C@H]21
Product: C[C@@H]1C=CC[C@]1(F)Cl
Barrier: 79.4 ± 0.6 kcal/mol
Reaction energy: -4.8 ± 0.6 kcal/mol

Reactant: F[C@]1(Cl)CC[C@H]2C[C@H]21
Product: FC1(Cl)C=CCCC1
Barrier: 97.3 ± 0.6 kcal/mol
Reaction energy: -9.1 ± 0.6 kcal/mol

Reactant: F[C@]1(Cl)CC[C@H]2C[C@H]21
Product: F[C@]1(Cl)C[C@H]2CC[C@H]21
Barrier: 98.3 ± 0.6 kcal/mol
Reaction energy: 21.3 ± 0.6 kcal/mol

---

Reactant: CC1C(=S)SC(=C=N)C1=S
Product: CC1C(=S)SC(C#N)=C1S
Barrier: 17.9 ± 0.7 kcal/mol
Reaction energy: -20.4 ± 0.7 kcal/mol

Reactant: CC1C(=S)SC(=C=N)C1=S
Product: CC1=C(S)SC(=C=N)C1=S
Barrier: 47.1 ± 0.7 kcal/mol
Reaction energy: -4.6 ± 0.7 kcal/mol

---

Reactant: C/C=C(\CBr)C(C)C
Product: Br.C=CC(=C)C(C)C
Barrier: 40.1 ± 0.6 kcal/mol
Reaction energy: 19.1 ± 0.6 kcal/mol

Reactant: C/C=C(\CBr)C(C)C
Product: Br.C/C=C1\CC1(C)C
Barrier: 78.2 ± 0.7 kcal/mol
Reaction energy: 34.7 ± 0.6 kcal/mol